Lowest calculated barriers found (gas phase, no zero-point energy; reactants and products apart; from a machine-learned potential)

C/C(S)=C\Cl.C=NC(=S)OC

| product | barrier (kcal/mol) | reaction energy (kcal/mol) |
|---|---|---|
| COC(=S)NCC(Cl)C(C)=S | 15.6 ± 0.8 | -37.5 ± 0.8 |
| COC1=NC[C@@](C)(S)[C@H](Cl)S1 | 16.9 ± 0.8 | -38.0 ± 0.8 |
| COC(=S)N(C)C(Cl)C(C)=S | 29.3 ± 0.8 | -29.2 ± 0.8 |
| C=N[C@@H](OC)S[C@@H](Cl)C(C)=S | 31.1 ± 0.8 | -4.2 ± 0.8 |

* * *

N=NCC=C=C(N)N1CC1=O

| product | barrier (kcal/mol) | reaction energy (kcal/mol) |
|---|---|---|
| C=C/C=C(\N)N1CC1=O.N#N | 10.9 ± 0.8 | -74.4 ± 0.8 |
| C=C/C=C(/N)N1CC1=O.N#N | 11.7 ± 0.8 | -73.9 ± 0.8 |
| C=c1nc(N)/c(=C/CN=N)o1 | 25.9 ± 2.1 | -58.8 ± 0.8 |

* * *

B/C(O)=C/C=C.BOC1C=C=C1

| product | barrier (kcal/mol) | reaction energy (kcal/mol) |
|---|---|---|
| BO[C@@H]1C=C2B[C@@H](O)[C@@H](C=C)[C@H]21 | -1.7 ± 2.2 | -100.0 ± 2.2 |
| BC(O)/C=C\CBOC1C=C=C1 | 27.2 ± 2.2 | -13.3 ± 2.2 |